Isomers by computed energy, kcal/mol (electronic energies, gas phase; best shapes found; machine-learned potential)

C=CC(=C)C#CC  0.0
CC=C=C1C=CC1  14.2 ± 0.3
C=C=C=C1CCC1  19.6 ± 0.3
CC#C[C@@]12C[C@@H]1C2  27.0 ± 0.3

CCCC=O  0.0
C/C=C/OC  18.0 ± 0.2
C=CCOC  24.0 ± 0.2
COC1CC1  29.6 ± 0.2
C=CC[OH+][CH2-]  107.3 ± 0.2

CP(C)CC(=O)C(C)(C)C  0.0
CP(C)C(=O)CC(C)(C)C  3.8 ± 0.7
CP(C)/C=C(\O)C(C)(C)C  5.9 ± 0.7

CC(=O)C1(O)CCC(=O)O1  0.0
CC(=O)C(=O)CCC(=O)O  2.2 ± 0.4
C=C(O)C(=O)CCC(=O)O  6.6 ± 0.4
CC(=O)/C(O)=C/CC(=O)O  8.1 ± 0.4
CC1(O)OC(O)=CCC1=O  21.8 ± 0.4
CC(=O)C1(O)CC=C(O)O1  24.2 ± 0.4
CC(=O)C(=O)CC=C(O)O  27.5 ± 0.4
CC1(O)O/C1=C/CC(=O)O  39.4 ± 0.4

N#C[C@]1(Cl)N[C@@H]1C(O)=S  0.0
O=C(S)C1NN=C=C1Cl  64.7 ± 2.1
OC(=S)C1NN=C=C1Cl  66.3 ± 0.6

ClCCC1CS1  0.0
S=CCCCCl  2.6 ± 0.4
S/C=C/CCCl  4.0 ± 0.4

N#C/C=C/CC(F)(F)F  0.0
N#C[C@H]1C[C@@H]1C(F)(F)F  7.1 ± 0.6
N#C/C=C/C(F)(F)CF  16.0 ± 0.6
N=C=C/C=C\C(F)(F)F  25.7 ± 0.6
N=C=C=CCC(F)(F)F  38.9 ± 0.6
N=C1C=C1CC(F)(F)F  47.8 ± 0.6

C=CC[C@H]1C[C@](C)(S)N=CS1  0.0
C=C/C=C/CC(C)(S)NC=S  10.4 ± 0.8
C=CC/C=C\C(C)(S)NC=S  16.6 ± 0.8
C=CC[C@H]1C[C@](C)([S-])[NH+]=CS1  18.0 ± 0.8
C=CCC(=S)CC(C)(S)N=C  25.8 ± 0.8

Nc1ccc(Cc2ccco2)cc1  0.0
C#CCC(=O)Cc1ccc(N)cc1  29.3 ± 0.9
C#CCC(=O)CC1=CCC(=N)C=C1  57.8 ± 0.9
Nc1ccc(CC2C=C=CO2)cc1  70.9 ± 0.9

C[C@]12OCC[C@H]1S2  0.0
CCOC(C)=C=S  27.8 ± 0.5
C/C=[O+]/C(C)=C/[S-]  46.1 ± 2.1